Computed reactant, transition state and product (electronic energies, gas phase; ±3 kJ/mol)

C[C@H]1C[C@](C)(C#CF)[C@H](S)O1 → CC(=C=CF)CC(C)OC=S

Reactant (Å):
C 2.02 1.91 0.62
C 1.09 0.98 -0.13
C 0.88 -0.37 0.54
C -0.54 -0.75 0.09
C -1.22 -1.79 0.98
C -0.51 -1.21 -1.30
C -0.47 -1.59 -2.44
F -0.42 -2.00 -3.65
C -1.20 0.64 0.21
S -2.77 0.89 -0.62
O -0.22 1.57 -0.21
H 1.65 2.07 1.63
H 2.07 2.87 0.11
H 3.02 1.48 0.67
H 1.45 0.83 -1.15
H 1.62 -1.11 0.26
H 0.89 -0.26 1.63
H -0.69 -2.73 0.94
H -1.22 -1.44 2.02
H -2.25 -1.95 0.66
H -1.44 0.80 1.27
H -2.34 0.50 -1.83

Transition state (Å), 130 kJ/mol above it:
C 2.02 1.93 0.63
C 1.13 0.96 -0.10
C 0.92 -0.36 0.62
C -0.40 -0.91 0.07
C -1.16 -1.84 1.00
C -0.39 -1.31 -1.28
C -1.09 -1.04 -2.32
F -1.16 -1.55 -3.54
C -1.20 0.68 0.07
S -2.67 0.89 -0.77
O -0.17 1.54 -0.28
H 1.63 2.14 1.62
H 2.08 2.87 0.08
H 3.03 1.52 0.73
H 1.52 0.77 -1.10
H 1.75 -1.04 0.46
H 0.80 -0.19 1.69
H -0.64 -2.80 1.08
H -1.22 -1.41 2.00
H -2.16 -2.01 0.62
H -1.39 0.64 1.15
H -1.82 -0.15 -2.11

Product (Å), at -20 kJ/mol:
C 1.69 1.90 0.64
C 0.79 0.93 -0.10
C 0.55 -0.36 0.67
C -0.26 -1.41 -0.06
C -0.62 -2.62 0.76
C -0.60 -1.28 -1.31
C -1.01 -1.08 -2.54
F -0.28 -1.47 -3.61
C -1.28 1.95 0.50
S -2.72 2.63 0.24
O -0.46 1.57 -0.47
H 1.30 2.14 1.63
H 1.79 2.82 0.07
H 2.68 1.46 0.76
H 1.21 0.69 -1.07
H 1.53 -0.78 0.91
H 0.07 -0.15 1.63
H 0.27 -3.08 1.17
H -1.26 -2.32 1.60
H -1.16 -3.35 0.16
H -0.91 1.78 1.51
H -1.93 -0.60 -2.81

Bond lengths, start to saddle to product (Å; atoms in order): C4–C9 1.54, 1.78, 3.56; S10–H22 1.34, 1.90, 4.51; C7–H22 2.87, 1.17, 1.08